Lowest calculated barriers found (gas phase, no zero-point energy; reactants and products apart; closed-shell steps only)

C[C@]1(Cl)C(S)=N[C@@H]1CO

| product | reaction energy (kcal/mol) | barrier (kcal/mol) | kind |
|---|---|---|---|
| C/C(Cl)=C(S)\N=C\CO | 0.2 ± 0.6 | 35.2 ± 0.6 | ring opening |
| C[C@]1(Cl)C(=S)N[C@@H]1CO | -10.4 ± 0.6 | 38.9 ± 0.6 | [1,3] hydrogen shift |
| C[C@@]1(Cl)[C@H]2CO[C@]1(S)N2 | 8.4 ± 0.7 | 53.1 ± 0.6 |  |
| C[C@@H](Cl)[C@@H](CO)N=C=S | -20.9 ± 0.6 | 67.7 ± 0.6 |  |
| C=C1N=C(S)C1(C)Cl.O | 12.8 ± 0.6 | 74.6 ± 0.6 | loss of water |

C=C/C(C)=C(\NN)N(C)CC

| product | reaction energy (kcal/mol) | barrier (kcal/mol) | kind |
|---|---|---|---|
| C/C=C(C)\C(=N/N)N(C)CC | -15.1 ± 0.8 | 36.2 ± 0.8 | [1,5] hydrogen shift |
| C=C.C=CC(C)/C(=N\C)NN | 12.8 ± 0.8 | 67.1 ± 0.8 | loss of ethylene |

[CH2-][S+](C)C.[N-]=[N+]=NC(=O)CB(O)O

| product | reaction energy (kcal/mol) | barrier (kcal/mol) | kind |
|---|---|---|---|
| C[S+](C)C/N=N\N=C(/[O-])CB(O)O | -21.4 ± 0.9 | 11.4 ± 0.9 | addition |

C=C(Cl)[C@H](CN)[C@H](F)CO

| product | reaction energy (kcal/mol) | barrier (kcal/mol) | kind |
|---|---|---|---|
| C/C(Cl)=C/C(F)CO.C=N | 20.5 ± 0.7 | 50.9 ± 0.7 |  |
| C=C(Cl)/C(=C/CO)CN.F | 12.9 ± 0.7 | 57.3 ± 0.7 | loss of hydrogen fluoride |
| C[C@]1(Cl)OC[C@@H](F)[C@H]1CN | -16.3 ± 0.7 | 60.1 ± 0.7 |  |
| C#C[C@H](CN)[C@H](F)CO.Cl | 32.6 ± 0.7 | 69.2 ± 0.7 | loss of hydrogen chloride |
| C=C=C(CN)C(F)CO.Cl | 28.9 ± 0.7 | 70.7 ± 0.7 | loss of hydrogen chloride |
| C[C@]1(Cl)NC[C@@H]1[C@H](F)CO | 2.1 ± 0.7 | 73.9 ± 0.7 |  |
| C=C(F)C(CN)C(=C)Cl.O | 12.7 ± 0.7 | 76.6 ± 0.7 | loss of water |

C#COC#C/C(CC)=C(\N)S

| product | reaction energy (kcal/mol) | barrier (kcal/mol) | kind |
|---|---|---|---|
| C#COC#C/C(CC)=C(\[NH3+])[S-] | 16.6 ± 0.8 | 32.0 ± 0.8 | [1,3] hydrogen shift |
| C#COC=C=C(CC)C(=N)S | -14.8 ± 0.8 | 34.4 ± 0.8 | [1,5] hydrogen shift |
| CCC1=C=C=[O+][C-]=CC1(N)S | 40.2 ± 0.8 | 52.0 ± 0.8 | ring closure (ring of 7) |
| C#COC#CC(=C=N)CC.S | 30.8 ± 0.8 | 66.4 ± 0.8 | loss of hydrogen sulfide |

[BH2-]1C2NNC[NH+]12

| product | reaction energy (kcal/mol) | barrier (kcal/mol) | kind |
|---|---|---|---|
| [BH2-]1C=[NH+]NCN1 | -8.8 ± 0.4 | 5.4 ± 0.4 | ring opening |
| C=[NH+][BH2-]/C=[NH+]/[NH-] | 10.5 ± 0.4 | 23.2 ± 0.5 |  |
| [BH2-]1C2N[NH2+]CN12 | 28.2 ± 0.4 | 60.2 ± 0.4 | hydrogen shift |
| [BH3-][NH+]1C=NNC1 | -7.5 ± 0.4 | 68.6 ± 0.5 |  |

C=C(CC)[C@](C)(C#N)[C@@H](C)S

| product | reaction energy (kcal/mol) | barrier (kcal/mol) | kind |
|---|---|---|---|
| CC[C@@H]1CS[C@H](C)[C@@]1(C)C#N | -19.7 ± 0.8 | 64.0 ± 2.1 |  |

C[C@H](C#CO)[C@H]1OC[C@H]1C

| product | reaction energy (kcal/mol) | barrier (kcal/mol) | kind |
|---|---|---|---|
| C[C@H]1[C@H]2OC[C@H]2C[C@@H]1[C]O | 2.4 ± 0.4 | 58.6 ± 0.4 |  |
| C[C@H](C=C=O)[C@H]1OC[C@H]1C | -31.3 ± 0.4 | 59.5 ± 0.4 |  |
| C=CC.CC(C#CO)C=O | 5.4 ± 0.4 | 64.2 ± 0.4 | retro-[2+2] cycloaddition |
| C/C=C\C(C)C#CO.C=O | 12.5 ± 0.4 | 67.3 ± 0.4 | retro-[2+2] cycloaddition |
| C[C-]1C[OH+][C@@H]1[C@H](C)C#CO | 84.3 ± 0.4 | 93.1 ± 0.4 | hydrogen shift |